Retro-[3+2] cycloaddition, calculated (gas phase, electronic energies; products apart; ±0.02 eV)

(barrier, reaction energy; eV)
COn1ncnn1 → N#N.[CH]/N=N/OC: 1.63, +0.40
CCn1o[nH]n(C)o1 → CCN=O.C[N+](=N)[O-]: 0.07, -1.46
CCn1o[nH]n(C)o1 → C/N=[NH+]/[O-].CCN=O: 0.22, -1.04
CCn1o[nH]n(C)o1 → C/N=[NH+]\[O-].CCN=O: 0.36, -1.41